Isomers, calculated energies in kcal/mol (electronic energies, gas phase; best shapes found; machine-learned potential, ±0.6 kcal/mol)

N=CC1CNCNC1  0.0
NC=C1CNCNC1  1.2
N[C@H]1[C@H]2CNCN1C2  17.1
C=NCNCCC=N  17.8

C/N=N/CC(=N)C#CF  0.0
C=C(C#CF)N(C)N=N  10.4
C=NN1CC(=C=CF)N1  13.5
CN1N2CC1(C#CF)N2  67.2

C=CC1=CC=NC1=O  0.0
C=C=C1C=CNC1=O  1.5
C#Cc1cc[nH]c1O  8.3
C=C=C1C=CN=C1O  13.8
C#CC1=C([O-])[NH+]=CC1  35.3

NN[C@H]1C[C@@H]2NCP1N2  0.0
NN[C@H]1C[C@H]2NCP1N2  0.5
CC(NN)P1CNC=N1  0.7
NCP1N=CCC1NN  7.2
NC/P=N/CC/C=N/N  22.6
C=C/N=P(=C\NN)/CN  48.7